Calculated relative energies of isomers, kcal/mol (gas phase, electronic energies; best shapes found; from a machine-learned potential, ±0.6 kcal/mol)

isomer,energy
O=P(O)(O)CCCl,0
CC(Cl)P(=O)(O)O,2
O=P([O-])([OH2+])CCCl,31
OP(O)(O)=CCCl,38

isomer,energy
C=C(C)C(Cl)CC[O-],0
[CH2-]/C(C)=C(/Cl)CCO,4
C=C([CH2-])C(Cl)CCO,7
[CH-]=C(C)C(Cl)CCO,14
C[C-]1COCCC1Cl,17

isomer,energy
CCOC1=C(F)C=NCS1,0
CCOC1=C(F)CN=CS1,1
CCO[C@@]12S[C@@H]1N=C[C@H]2F,1
CCO[C@@]12C=NC[C@]1(F)S2,2
CCOC(=S)C1(F)C=NC1,13

isomer,energy
CONC(=S)C(=O)F,0
CSC1(C(=O)F)NO1,10
CS[C@@]12ON1[C@@]2(O)F,44